Loss of hydrogen sulfide, calculated reaction energy and barrier (gas phase, no zero-point energy; products apart; closed-shell steps only)

reaction energy, barrier in kJ/mol
CC1OCC1(S)S → CC1OCC1=S.S: +69 ± 2, 192 ± 2
C=CC1=NNCC(C)(S)O1 → C=CC1=NNCC(=C)O1.S: +89 ± 3, 273 ± 3
CC[C@@H](CO)[C@@H](F)S → CC/C(=C\F)CO.S: +84 ± 2, 291 ± 2
C=C(CC)C(S)CC → C=C(/C=C/C)CC.S: +67 ± 2, 269 ± 9
N[C@@H](S)[C@H]1C=CN(C(=O)O)S1 → N=CC1C=CN(C(=O)O)S1.S: +80 ± 3, 187 ± 3
N[C@@H]1[C@@H](S)CCC[C@@H]1Cl → N[C@@H]1C=CCC[C@@H]1Cl.S: +95 ± 3, 328 ± 3
COSC(=O)C(N)(F)S → COSC(=O)C(=N)F.S: +59 ± 3, 224 ± 3
C=CC1=NNCC(C)(S)O1 → C=CC1=NNC=C(C)O1.S: +97 ± 3, 279 ± 3
C/C(O)=C(\CS)SCNN → C=C(O)C(=C)SCNN.S: +105 ± 3, 228 ± 3
CCO[C@@H](C)[C@](C)(S)CC → C=C(CC)C(C)OCC.S: +84 ± 3, 279 ± 3
CCO[C@@H](C)[C@](C)(S)CC → CCO/C(C)=C(/C)CC.S: +82 ± 3, 278 ± 3
C=C[C@@H](SC)[C@H](O)S → C=CC(C=O)SC.S: +50 ± 2, 207 ± 2